Calculated relative energies of isomers, kJ/mol (electronic energies, gas phase; best shapes found; machine-learned potential)

O=C(/C=C\O)C(=S)Cl  0
O=C(/C=C/O)C(=S)Cl  31 ± 2
OC1C=C(C(=S)Cl)O1  124 ± 2

---

C[C@@H]1BNC[C@@]1(C=O)C(=O)Cl  0
C=[NH+][BH-]1OC=C(C(=O)Cl)C1C  13 ± 3
B=NCC(C=O)(CC)C(=O)Cl  117 ± 3
C[C@@H]1[BH2-][NH+]=C[C@@]1(C=O)C(=O)Cl  121 ± 3

---

CC#Cc1ccc(CCO)cc1  0
CC#CC1=CC=C2CCOC2C1  103 ± 2
CC#CC1=C[C@@H]2OCC[C@H]2C=C1  133 ± 2

---

CCC=C=CC(C)Cl  0
C#C[C@@H](CC)[C@@H](C)Cl  4 ± 2
C=C1[C@@H](CC)[C@@]1(C)Cl  26 ± 2
CC[C@@H]1/C(=C/Cl)[C@@H]1C  29 ± 2
CCC1(C(C)Cl)C=C1  83 ± 2

---

O=C(O)C(Cl)CCCBr  0
O[C@@]1(Br)OCCC[C@H]1Cl  41 ± 3
O=C(Br)C(Cl)CCCO  77 ± 3

---

C/C=C/c1ccc(O)cc1  0
C=C(C)c1ccc(O)cc1  1 ± 2
C=CCc1ccc(O)cc1  19 ± 2
Oc1ccc(C2CC2)cc1  41 ± 2
O=C1C=CC(C2CC2)=CC1  116 ± 2

---

C=N[C@@]1(C)S[C@H](C)[C@@H]1C  0
C/N=C(/C)C(C)C(C)=S  9 ± 3
C=CC(C)S/C(C)=N/C  14 ± 3
C=NC(=C)[C@@H](C)[C@@H](C)S  26 ± 3

---

COC(C)/C=N/P(C)Cl  0
COC(C)/C(Cl)=N/PC  80 ± 3
CP/N=C/C(C)OCCl  100 ± 3
CO/C(C)=C(\Cl)NPC  117 ± 3

---

Cc1cc(N)c(C)[nH]1  0
CC1=NC(C)CC1=N  25 ± 2
CC1=NC(C)C=C1N  28 ± 2
Cc1c(N)ccn1C  29 ± 2
CC1=NC(C)=C(N)C1  35 ± 2
CC1=C(N)C(C)C=N1  53 ± 2
C=C1NC(C)C=C1N  59 ± 2

---

COc1ccc(O)cc1  0
COC1=CCC(=O)C=C1  66 ± 2
O[C@H]1C=C[C@@]2(C=C1)CO2  156 ± 2